Lowest calculated barriers found (electronic energies, gas phase; relative to separate molecules)

# C=CCc1ccco1.C=[N+](C)[O-]
1. C=CCC1=C[C@H]2ON(C)C[C@H]2O1; reaction energy -75 ± 4 kJ/mol; barrier 77 ± 4 kJ/mol  ([3+2] cycloaddition)
2. C=CCC1=C[C@H]2CN(C)O[C@H]2O1; reaction energy -97 ± 4 kJ/mol; barrier 83 ± 4 kJ/mol  ([3+2] cycloaddition)

---

# C=[N+](C)[O-].c1coc(-c2cccs2)c1
1. CN([O-])CC1C=C/C(=C2\C=CC=[S+]2)O1; reaction energy 53 ± 9 kJ/mol; barrier 78 ± 9 kJ/mol  (addition)